Easiest computed reactions found for C#CC1CO1, by partner (electronic energies, gas phase; relative to the pair in contact; products in contact; from a machine-learned potential)

barrier and reaction energy in kcal/mol
hydroperoxide ion → [CH-]=C(OO)C1CO1   1.4 ± 0.3   -11.6 ± 0.3
hydroxide → O.[CH-]=C=C1CO1   1.6 ± 0.2   -2.0 ± 0.2
methoxide → CO.[CH-]=C=C1CO1   2.4 ± 0.3   +0.9 ± 0.3
methanethiolate → C#CC([O-])CSC   11.7 ± 0.5   -16.9 ± 0.5
azide ion → C#CC([O-])CN=[N+]=[N-]   18.0 ± 0.6   -1.0 ± 0.6
borohydride → B.C#CC(C)[O-]   18.9 ± 0.4   +0.1 ± 0.4